Calculated reaction path (electronic energies, gas phase; machine-learned potential, ±0.6 kcal/mol)

CC[C@@H]1C[C@H](O)O[C@H](C)O1 → CC[C@H](CC=O)O[C@@H](C)O

24
reactant, positions in Å
C -2.5 -1.0 -1.5
C -1.7 0.3 -1.3
C -0.8 0.3 -0.1
C 0.0 1.6 0.1
C 1.0 1.4 1.2
O 1.9 2.5 1.3
O 1.8 0.3 0.9
C 1.1 -0.9 0.7
C 2.0 -2.1 0.5
O 0.2 -0.8 -0.3
H -3.1 -1.1 -0.6
H -1.9 -1.8 -1.6
H -3.2 -0.9 -2.3
H -2.3 1.2 -1.2
H -1.1 0.5 -2.2
H -1.3 0.1 0.8
H -0.7 2.4 0.3
H 0.5 1.8 -0.9
H 0.5 1.3 2.1
H 2.4 2.6 0.5
H 0.5 -1.0 1.7
H 1.4 -3.0 0.4
H 2.7 -2.2 1.3
H 2.5 -1.9 -0.4

24
transition state, 47.8 kcal/mol above the reactant
C -2.5 -1.1 -1.3
C -1.8 0.3 -1.2
C -0.8 0.3 -0.1
C -0.1 1.7 0.0
C 0.9 1.8 1.1
O 2.1 2.3 0.8
O 1.6 0.2 1.3
C 1.1 -0.9 0.7
C 2.2 -1.8 0.2
O 0.3 -0.6 -0.4
H -3.0 -1.3 -0.3
H -1.8 -1.9 -1.5
H -3.3 -1.1 -2.0
H -2.6 1.0 -1.0
H -1.3 0.5 -2.1
H -1.2 0.0 0.9
H -0.9 2.5 0.2
H 0.3 2.0 -0.9
H 0.5 2.0 2.1
H 2.4 1.0 0.8
H 0.4 -1.4 1.5
H 1.7 -2.7 -0.2
H 2.8 -2.1 1.1
H 2.8 -1.3 -0.5

24
product, 8.9 kcal/mol relative to the reactant
C -2.3 -1.2 -0.8
C -1.8 0.2 -1.0
C -0.6 0.6 -0.1
C -0.2 2.0 -0.2
C 0.8 2.4 0.8
O 2.0 2.7 0.5
O 1.5 -0.3 1.6
C 1.0 -1.1 0.6
C 2.0 -2.0 -0.0
O 0.5 -0.3 -0.5
H -2.6 -1.4 0.2
H -1.5 -1.9 -1.1
H -3.1 -1.4 -1.4
H -2.6 0.9 -0.7
H -1.5 0.4 -2.0
H -0.9 0.4 1.0
H -1.1 2.6 -0.1
H 0.2 2.2 -1.2
H 0.5 2.4 1.8
H 2.3 0.2 1.3
H 0.2 -1.6 1.1
H 1.6 -2.6 -0.8
H 2.5 -2.6 0.7
H 2.8 -1.3 -0.5

Changing bonds at start, saddle and product (Å; atoms numbered as listed): C5–O7 1.42, 1.71, 2.89; O6–H20 0.96, 1.30, 2.61; O7–H20 2.43, 1.18, 0.96


CC1=COC(CN)CO1 → CC(C=O)OC/C=C/N

20
reactant, positions in Å
C 1.8 1.8 1.3
C 0.7 1.1 0.5
C -0.5 0.8 1.1
O -1.5 0.2 0.4
C -1.0 -0.4 -0.8
C -0.3 -1.8 -0.5
N -1.2 -2.7 0.2
C -0.1 0.5 -1.5
O 1.0 0.8 -0.8
H 1.5 2.0 2.3
H 2.7 1.2 1.3
H 2.1 2.8 0.8
H -0.8 1.1 2.1
H -1.9 -0.6 -1.4
H 0.6 -1.6 0.1
H 0.0 -2.2 -1.5
H -1.5 -2.3 1.0
H -2.0 -3.0 -0.4
H -0.7 1.5 -1.7
H 0.3 0.1 -2.5

20
transition state, 57.0 kcal/mol above the reactant
C 2.0 1.1 1.1
C 0.6 1.0 0.4
C -0.6 1.1 1.1
O -1.7 1.1 0.5
C -1.1 -0.5 -1.1
C -0.3 -1.4 -0.4
N -0.9 -2.4 0.4
C -0.4 0.6 -1.8
O 0.6 1.2 -0.9
H 1.9 0.9 2.2
H 2.6 0.3 0.7
H 2.4 2.0 0.9
H -0.6 0.9 2.2
H -2.2 -0.5 -1.1
H 0.2 -0.6 0.4
H 0.6 -1.7 -0.8
H -1.9 -2.2 0.7
H -0.9 -3.3 -0.0
H -1.1 1.4 -2.0
H 0.1 0.3 -2.6

20
product, 7.6 kcal/mol relative to the reactant
C 1.7 1.6 1.4
C 0.4 1.1 0.7
C -0.7 2.0 1.1
O -1.3 2.7 0.3
C -0.9 -1.0 -0.8
C -0.4 -2.2 -1.2
N -0.7 -3.4 -0.6
C -0.4 0.3 -1.3
O 0.7 0.9 -0.6
H 1.6 1.7 2.4
H 2.5 0.8 1.2
H 2.0 2.5 0.9
H -0.9 2.1 2.2
H -1.7 -1.0 0.0
H 0.2 0.1 1.2
H 0.4 -2.2 -1.9
H -1.6 -3.5 -0.1
H -0.6 -4.2 -1.3
H -1.2 1.0 -1.4
H -0.0 0.1 -2.3

Changing bonds at start, saddle and product (Å; atoms numbered as listed): O4–C5 1.43, 2.41, 3.88; C6–H15 1.09, 1.25, 3.36; C2–H15 2.77, 1.63, 1.10


CC#C/C(C#N)=C(/C)C=N → CC1=C=C(C#N)C(C)=CN1 (ring closure (ring of 6))

18
reactant, positions in Å
C 1.4 -2.4 2.3
C 0.8 -1.3 1.6
C 0.3 -0.4 0.9
C -0.3 0.7 0.3
C -0.6 1.8 1.2
N -0.9 2.7 1.9
C -0.5 0.8 -1.0
C -1.1 2.1 -1.7
C -0.2 -0.2 -2.0
N -0.0 -1.5 -1.8
H 1.0 -3.3 1.9
H 1.2 -2.3 3.4
H 2.5 -2.4 2.2
H -1.3 2.8 -0.9
H -2.0 1.8 -2.2
H -0.4 2.5 -2.4
H -0.1 0.1 -3.1
H -0.1 -1.7 -0.8

18
transition state, 46.0 kcal/mol above the reactant
C 1.1 -1.4 2.6
C 0.7 -1.0 1.2
C 0.0 -1.4 0.2
C -0.5 -0.7 -0.9
C -0.8 -1.4 -2.1
N -1.1 -2.0 -3.1
C -0.5 0.7 -0.9
C -1.1 1.5 -2.0
C 0.4 1.3 -0.0
N 0.9 0.8 1.1
H 2.1 -1.5 2.7
H 0.7 -0.7 3.3
H 0.6 -2.4 2.8
H -0.5 2.4 -2.2
H -2.1 1.7 -1.8
H -1.1 0.9 -2.9
H 0.9 2.2 -0.4
H 0.1 0.7 1.8

18
product, -6.0 kcal/mol relative to the reactant
C 1.0 -1.3 2.6
C 0.5 -0.7 1.3
C 0.0 -1.5 0.2
C -0.4 -0.8 -0.9
C -0.9 -1.5 -2.0
N -1.3 -2.0 -3.0
C -0.4 0.6 -1.0
C -0.8 1.3 -2.2
C 0.1 1.3 0.1
N 0.5 0.6 1.2
H 1.8 -2.0 2.3
H 1.3 -0.5 3.3
H 0.2 -1.9 3.0
H -0.7 2.4 -2.1
H -1.9 1.1 -2.4
H -0.2 1.0 -3.1
H 0.1 2.4 0.2
H 0.8 1.2 2.0

Changing bonds at start, saddle and product (Å; atoms numbered as listed): C2–N10 3.49, 1.85, 1.35